Computed activation energies (electronic energies, gas phase; closed-shell steps only; machine-learned potential)

reaction, barrier (kJ/mol)
CNC -> C=[NH+][CH2-].[H][H] | 303 ± 1
CO/C=C(\C)C#N -> CC(C)(C#N)C=O | 319 ± 2
CO/C=C(\C)C#N -> C=C(C)C#N.C=O | 331 ± 9
CO/C=C(\C)C#N -> COC1=C(C)C1=N | 415 ± 2
CO/C=C(\C)C#N -> C=C=COC.[C-]#[NH+] | 505 ± 2